Easiest reactions found, calculated (gas phase, no zero-point energy; reactants and products apart; closed-shell steps only; from a machine-learned potential)

C[C@]1(C#CF)CC=C[C@@H]1N
  C[C@]1(C#CF)CC=[C-][C@@H]1[NH3+]   reaction energy 300 ± 3 kJ/mol   barrier 316 ± 3 kJ/mol
  C[C@]1(C#CF)C[C@H]2[CH-][C@@H]1[NH2+]2   reaction energy 340 ± 3 kJ/mol   barrier 364 ± 3 kJ/mol

* * *

CS/C=C/[C@](N)(F)[C@H](F)C=N
  CS/C=C/C(=N)C(F)C=N.F   reaction energy 54 ± 3 kJ/mol   barrier 180 ± 3 kJ/mol
  CSC(/C=C(/N)F)N/C=C/F   reaction energy 61 ± 3 kJ/mol   barrier 184 ± 3 kJ/mol
  CS/C=C/C(=N)F.N/C=C/F   reaction energy 82 ± 3 kJ/mol   barrier 218 ± 3 kJ/mol
  CSC[C@H]1N=C[C@@H](F)[C@@]1(N)F   reaction energy -58 ± 3 kJ/mol   barrier 224 ± 3 kJ/mol
  CS/C=C/C(N)(F)C=C=N.F   reaction energy 76 ± 3 kJ/mol   barrier 328 ± 3 kJ/mol
  CSC[C@@H]1N=C[C@@H](F)[C@@]1(N)F   reaction energy -51 ± 3 kJ/mol   barrier 355 ± 3 kJ/mol
  CSC/C=C(/N)F.N=C=CF   reaction energy 180 ± 3 kJ/mol   barrier 357 ± 3 kJ/mol
  CSC[C@H]1N[C@@]1(F)[C@H](F)C=N   reaction energy 85 ± 3 kJ/mol   barrier 374 ± 3 kJ/mol

* * *

O[C@H]1CC[C@@H](S)OO1
  O=C(O)CCC(O)S   reaction energy -308 ± 2 kJ/mol   barrier 189 ± 9 kJ/mol
  OOC(O)CCC=S   reaction energy 58 ± 2 kJ/mol   barrier 194 ± 2 kJ/mol
  O=CCCC(S)OO   reaction energy 40 ± 2 kJ/mol   barrier 209 ± 2 kJ/mol
  O[C@H]1CC[C@@](O)(S)O1   reaction energy -260 ± 2 kJ/mol   barrier 250 ± 2 kJ/mol
  OC1(O)CCC(S)O1   reaction energy -274 ± 2 kJ/mol   barrier 258 ± 2 kJ/mol

* * *

C=CC(S)=C=O.O=C1ON2CNN12
  C=C/C(S)=C(/[O-])NC[N+]1=NC(=O)O1   reaction energy -161 ± 9 kJ/mol   barrier 84 ± 4 kJ/mol

* * *

COC1=CCOCC1C
  C=C/C(=C/C)OC.C=O   reaction energy 136 ± 2 kJ/mol   barrier 232 ± 2 kJ/mol
  C=C[C@H](OC)[C@@H](C)C=O   reaction energy 31 ± 2 kJ/mol   barrier 286 ± 2 kJ/mol
  C=C(C)/C(=C\CO)OC   reaction energy 56 ± 2 kJ/mol   barrier 319 ± 2 kJ/mol
  C.COC1=CCOC=C1   reaction energy 78 ± 2 kJ/mol   barrier 370 ± 2 kJ/mol

* * *

C#C/C(C=O)=C\CP
  C=C=C(C=O)C1CP1   reaction energy -15 ± 2 kJ/mol   barrier 172 ± 2 kJ/mol
  C=C=C(C=O)/C=C\P   reaction energy 1 ± 2 kJ/mol   barrier 214 ± 2 kJ/mol
  C=CC(=C=CP)C=O   reaction energy -2 ± 2 kJ/mol   barrier 219 ± 2 kJ/mol
  O=CC1=CCPC=C1   reaction energy -158 ± 2 kJ/mol   barrier 263 ± 9 kJ/mol
  C#C[C@H](C=O)[C@@H]1CP1   reaction energy 22 ± 2 kJ/mol   barrier 264 ± 2 kJ/mol
  C#CC(/C=C/P)=C/O   reaction energy 32 ± 2 kJ/mol   barrier 283 ± 2 kJ/mol

* * *

CC1(C)C=CC(O)C1
  CC1(C)C[C@H]2O[C@H]2C1   reaction energy 50 ± 1 kJ/mol   barrier 301 ± 1 kJ/mol
  C=CC(C)(C)CC=O   reaction energy 41 ± 1 kJ/mol   barrier 314 ± 9 kJ/mol
  C.CC1=CC=C(O)C1   reaction energy 55 ± 1 kJ/mol   barrier 319 ± 1 kJ/mol
  CC1(C)CC1/C=C\O   reaction energy 80 ± 1 kJ/mol   barrier 341 ± 8 kJ/mol
  CC(C)(C)/C=C\C=O   reaction energy 36 ± 1 kJ/mol   barrier 361 ± 1 kJ/mol
  CC1(C)C=C=CC1.O   reaction energy 308 ± 8 kJ/mol   barrier 373 ± 1 kJ/mol

* * *

C=C1CNC1(O)NC
  C=C1CNC1=O.CN   reaction energy -6 ± 2 kJ/mol   barrier 147 ± 2 kJ/mol
  C=C(CN)/C(O)=N/C   reaction energy -79 ± 2 kJ/mol   barrier 180 ± 9 kJ/mol
  C=CCNC(=O)NC   reaction energy -151 ± 2 kJ/mol   barrier 214 ± 2 kJ/mol